Calculated barriers (gas phase, no zero-point energy; relative to separate molecules; closed-shell steps only)

product, barrier (kJ/mol)

CC(Br)OC=O.OC1=CC/1=N\P
C[C@H](Br)O[C@H](O)OC1=CC/1=N\P	126 ± 4
CC(O)Br.O=COC1=CC/1=N\P	148 ± 4

CCCC(N)(F)OCl
CCCC(=N)OCl.F	175 ± 2
CCCC(=N)F.OCl	186 ± 2
CC/C=C(/N)OCl.F	201 ± 2
CC/C=C(\N)F.OCl	227 ± 2

CCC(Br)C(CN)CN
Br.C/C=C/C(CN)CN	189 ± 3
C=C(CN)C(Br)CC.N	293 ± 3
CC/C(Br)=C\CN.[CH2-][NH3+]	364 ± 3
C=N.CCC(Br)CCN	436 ± 3

CC1=C(C)[C@H]([C@@H](C)N)O1
CC(=O)/C(C)=C/C(C)N	118 ± 3
CC(=O)/C(C)=C\C(C)N	129 ± 3
CC#CC.CC(N)C=O	308 ± 3

C=CCC1NC(C)(C)S1
C=CCC([S-])[NH+]=C(C)C	116 ± 3
C=CC/C=[NH+]/C(C)(C)[S-]	119 ± 3
C=CC/C=[NH+]\C(C)(C)[S-]	149 ± 3

O[C@H]1C[C@@H](S)[C@H]1Br
O[C@@H]1C[C@](S)(Br)C1	251 ± 2
OC(CBr)CC=S	292 ± 2
C[C@H](O)[C@H](Br)C=S	298 ± 2
O.S[C@@H]1C=C[C@@H]1Br	308 ± 2
O=CCC(S)CBr	340 ± 2
C[C@@H](S)[C@@H](Br)C=O	342 ± 2

BrC#CC1NOCO1
C=O.[O-]/[NH+]=C\C#CBr	125 ± 2
O=CONC=C=CBr	206 ± 3
BrC1=C=CNOCO1	250 ± 2
C=O.O=CNC#CBr	259 ± 2

C=C([SiH3])SN.O=CCl
C=C([SiH3])SNC=O.Cl	61 ± 2
NSC([SiH3])(Cl)CC=O	78 ± 3
C=C([SiH3])SNC(O)Cl	144 ± 2
C=C([SiH2]Cl)SN.C=O	148 ± 2
C=C([SiH2]OCCl)SN	154 ± 2
NSC(=[SiH2])CC(O)Cl	162 ± 2

C=C1C(C)=CCC1(O)F
C=C1C(=O)CC=C1C.F	165 ± 3
CC1=CC[C@]2(F)O[C@]12C	244 ± 3
CC1=C(C)C(O)(F)C=C1	336 ± 3

CC(=N)CN=O.CC/C=C/C=N
CCCC(C=N)O/N=C/C(C)=N	119 ± 4
CCC(CC=N)N/C(C)=C\N=O	134 ± 4

C#C[C@H](O)[C@@]1(Cl)NS1
C#CC(O)/C(Cl)=[NH+]\[S-]	109 ± 2
C#CC(O)/C(Cl)=[NH+]/[S-]	143 ± 2
C#CC(O)C1=NS1.Cl	176 ± 2

CCC1(C)CN(C)N1
C=NC.CCC(C)=N	190 ± 9